Loss of carbon dioxide: 6 computed examples (electronic energies, gas phase; products apart; closed-shell steps only)

(reaction energy, barrier; kJ/mol)
- C[C@H]1C=CO[C@@]1(C)OC=O → C[C@H]1C=CO[C@@H]1C.O=C=O: -65 ± 2, 244 ± 2
- CC1(C(=O)O)CCC1 → CC1CCC1.O=C=O: -12 ± 1, 313 ± 1
- CS(=O)(=O)COCCC(=O)O → CCOCS(C)(=O)=O.O=C=O: -19 ± 3, 321 ± 3
- O=C(O)COCc1cccs1 → COCc1cccs1.O=C=O: -27 ± 3, 329 ± 3
- C#CCCOCC(=O)O → C#CCCOC.O=C=O: -27 ± 2, 330 ± 2
- O=CCOCC(=O)O → COCC=O.O=C=O: -24 ± 1, 334 ± 1